[R]CC=C=O with phosphaethene (addition): computed barriers for 7 substituents R (gas phase, no zero-point energy; relative to separate molecules; lowest routes found; ±2 kJ/mol)

R = bromo: C=P.O=C=CCBr → O=C(/C=C/Br)CP

| R | barrier (kJ/mol) | reaction energy (kJ/mol) |
|---|---|---|
| mercapto | 108 | -147 |
| bromo | 116 | -127 |
| chloro | 114 | -133 |
| 2-oxopropyl | 107 | -130 |
| acetyl | 101 | -132 |
| H | 102 | -127 |
| chloromethyl | 108 | -131 |